Isomers by computed energy, eV (gas phase, electronic energies; best shapes found; ±0.03 eV)

isomer,energy
C=C1CC(N)(N)CCCO1,0.00
C=C(C)OCCCC(=N)N,0.02
C=C(CC(=N)N)OCCC,0.03
C=CCC(N)(N)CC(=C)O,0.20
C=C=CC(N)(N)CCCO,1.16

isomer,energy
C/C(=C\N)N[SiH](C)S,0.00
C/C(CN)=N\[SiH](C)S,0.02
C[Si@H](S)N[C@]1(C)CN1,0.55